Lowest calculated barriers found (gas phase, electronic energies; products apart; closed-shell steps only; machine-learned potential, ±0.6 kcal/mol)

reaction, reaction energy, barrier (kcal/mol)
CCC(C)(N)CNC -> C/C=C(\C)CNC.N | 15 | 75
CCC(C)(N)CNC -> CC.CNCC(C)=N | 15 | 99
CCC(C)(N)CNC -> CCC(C)=N.CNC | 17 | 101
CCC(C)(N)CNC -> CC[C@@H](NC)[C@H](C)N | 1 | 118